Addition, calculated barrier and reaction energy (gas phase, no zero-point energy; relative to the pair in contact; closed-shell steps only; machine-learned potential, ±3 kJ/mol)

barrier, reaction energy in kJ/mol
- CSCC(=O)C=O.[O-]C(F)(F)F → CS/C=C(\[O-])C(O)OC(F)(F)F: 170, 58
- CSCC(=O)C=O.[O-]C(F)(F)F → CSCC(O)([C-]=O)OC(F)(F)F: 256, 221
- CC(C)=C1C=CC(=[NH2+])C=C1.O → CC(C)=C1C=CC(N)(O)C[CH+]1: 323, 213
- CC(C)=C1C=CC(=[NH2+])C=C1.O → CC(C)(O)C1C=CC(=[NH2+])C=C1: 196, 61